Computed reactions, easiest found (electronic energies, gas phase; reactants and products apart; closed-shell steps only)

{"reactant": "NC1=COCC1", "reactions_kcal_mol": [{"product": "NC1(C=O)CC1", "barrier": 52.6, "reaction_energy": 1.6, "error": 2.0, "type": "[1,3] shift of a group"}, {"product": "N=C1CCOC1", "barrier": 73.1, "reaction_energy": -3.4, "error": 0.4, "type": "[1,3] hydrogen shift"}, {"product": "NC1=C[OH+]C[CH-]1", "barrier": 79.9, "reaction_energy": 71.8, "error": 0.5, "type": "hydrogen shift"}, {"product": "CCOC=C=N", "barrier": 106.9, "reaction_energy": 26.2, "error": 0.4}]}

{"reactant": "C#C[C@H]([SiH3])N[C@@H](C)CC", "reactions_kcal_mol": [{"product": "C=C([SiH2-])/C=[NH+]/C(C)CC", "barrier": 57.7, "reaction_energy": 14.0, "error": 0.6}, {"product": "C=C1C[C@@H](CC)N[C@H]1[SiH3]", "barrier": 79.4, "reaction_energy": -30.7, "error": 0.6}, {"product": "C=C([SiH3])/C=N/C(C)CC", "barrier": 80.6, "reaction_energy": -27.5, "error": 2.1}, {"product": "C=C1[C@H]([SiH3])N[C@@]1(C)CC", "barrier": 81.9, "reaction_energy": -12.7, "error": 2.1}, {"product": "CC=N.CCC=C=C[SiH3]", "barrier": 84.0, "reaction_energy": 5.2, "error": 0.7}]}

{"reactant": "CNC(C)C(C)=C=O", "reactions_kcal_mol": [{"product": "C/C=N/C.CC#CO", "barrier": 44.7, "reaction_energy": 45.5, "error": 0.6}, {"product": "C[C@H]1N(C)[C@@]1(C)C=O", "barrier": 62.9, "reaction_energy": 6.6, "error": 2.1}, {"product": "C=CC(C)=C=O.CN", "barrier": 69.8, "reaction_energy": 17.1, "error": 0.6, "type": "loss of methylamine"}, {"product": "CC1=C(O)CNC1C", "barrier": 71.8, "reaction_energy": -12.3, "error": 0.6}, {"product": "C.C/N=C/C(C)=C=O", "barrier": 80.4, "reaction_energy": 8.4, "error": 2.1, "type": "loss of methane"}]}

{"reactant": "N[C@H]1C=C[C@H](F)C1", "reactions_kcal_mol": [{"product": "FC1=CC=CC1.N", "barrier": 62.6, "reaction_energy": 13.3, "error": 0.5, "type": "loss of ammonia"}, {"product": "CC(F)/C=C\\C=N", "barrier": 100.5, "reaction_energy": 9.7, "error": 0.5}, {"product": "C=CC(F)CC=N", "barrier": 103.9, "reaction_energy": 13.0, "error": 0.5}]}

{"reactant": "C/N=C(\\O)C(C)(N)CS", "reactions_kcal_mol": [{"product": "C=S.CN/C(O)=C(\\C)N", "barrier": 36.1, "reaction_energy": 35.8, "error": 0.7}, {"product": "C/N=C1\\SCC1(C)N.O", "barrier": 53.0, "reaction_energy": 9.5, "error": 0.6, "type": "loss of water"}, {"product": "CN[C@]1(O)N[C@@]1(C)CS", "barrier": 57.8, "reaction_energy": 19.2, "error": 0.6}, {"product": "C=NC(=O)C(C)(N)CS.[H][H]", "barrier": 58.1, "reaction_energy": 28.6, "error": 0.6, "type": "loss of hydrogen"}, {"product": "C=C(CS)/C(O)=N/C.N", "barrier": 69.3, "reaction_energy": 16.6, "error": 0.6, "type": "loss of ammonia"}, {"product": "C/N=C(\\O)C(C)N.C=S", "barrier": 73.2, "reaction_energy": 28.8, "error": 0.7}, {"product": "C/N=C(\\[O-])C(C)=[NH2+].CS", "barrier": 75.5, "reaction_energy": 26.3, "error": 0.6, "type": "loss of methanethiol"}]}

{"reactant": "C=C(N)OC/C(C)=C\\P1CO1", "reactions_kcal_mol": [{"product": "C=C(C)C(CC(N)=O)P1CO1", "barrier": 29.4, "reaction_energy": -31.5, "error": 0.8, "type": "[3,3] sigmatropic shift"}, {"product": "C=C1NC(C)(CP2CO2)CO1", "barrier": 51.0, "reaction_energy": -12.6, "error": 0.8}, {"product": "C/C(=C/P1CO1)CO.C=C=N", "barrier": 62.3, "reaction_energy": 27.1, "error": 0.8}, {"product": "C=C(N)OCC(C)/C=P\\C=O", "barrier": 67.7, "reaction_energy": 2.4, "error": 0.8}]}

{"reactant": "CC#C/C(=N\\C)ON", "reactions_kcal_mol": [{"product": "C=NC(=C=CC)ON", "barrier": 45.6, "reaction_energy": 15.5, "error": 0.6, "type": "[1,5] hydrogen shift"}, {"product": "CC#CC(=O)N(C)N", "barrier": 49.2, "reaction_energy": -30.1, "error": 0.6, "type": "[1,3] shift of a group"}, {"product": "CC1=C=C(ON)NC1", "barrier": 95.5, "reaction_energy": 14.3, "error": 0.6}]}

{"reactant": "C/[B-](C#[O+])=C\\F.CN(O)Br", "reactions_kcal_mol": [{"product": "CB(CF)C(=O)ON(C)Br", "barrier": 26.6, "reaction_energy": -26.1, "error": 0.7, "type": "addition"}]}